Computed reactions and their energies (gas phase, no zero-point energy; products apart; closed-shell steps only; from a machine-learned potential, ±0.03 eV)

From OCC(F)C(=S)/N=C/F
→ C=O.F/C=C(S)/N=C/F: ΔE 1.20 eV  (loss of formaldehyde)
→ C=O.F/C=N/C(S)=C\F: ΔE 1.30 eV  (loss of formaldehyde)
→ F/C=N/[C@]1(S)OC[C@H]1F: ΔE 0.54 eV
→ FCN=C=S.O/C=C/F: ΔE 0.78 eV
→ F[C@H]1NC(=S)[C@@H](F)CO1: ΔE -0.85 eV
→ OCC1(F)S/C1=N/CF: ΔE 0.63 eV
→ F.O/C=C/C(=S)/N=C/F: ΔE 0.09 eV  (loss of hydrogen fluoride)
→ F[C@H]1CO[C@H](F)N=C1S: ΔE -0.49 eV

* * *

From C=N[C@]1([C@H](O)CC)CC1=O
→ CCC(O)C1=NCCC1=O: ΔE -2.17 eV  ([1,3] shift of a group)
→ C=C1OCN=C1C(O)CC: ΔE -1.63 eV  ([3,3] sigmatropic shift)
→ C=N[C@]1(C)C(=O)O[C@@H]1CC: ΔE -1.70 eV
→ C/N=C1/CC1=O.CCC=O: ΔE 1.13 eV
→ CC[C@H]1OCN[C@@]12CC2=O: ΔE -0.26 eV

* * *

From CC(C)[C@H](S)N(C)[C@@H](C)CN
→ CC(CN)N(C)C=S.CCC: ΔE -0.01 eV
→ C.CC(C)C(S)N(C)/C=C/N: ΔE 0.68 eV  (loss of methane)
→ C=N.CCN(C)C(S)C(C)C: ΔE 0.96 eV

* * *

From O=C1CN(O)CN1
→ OC1=NCN(O)C1: ΔE 0.41 eV  ([1,3] hydrogen shift)
→ O.O=C1C=NCN1: ΔE -1.23 eV  (loss of water)
→ O.O=C1CN=CN1: ΔE -1.45 eV  (loss of water)
→ C=C(O)NCN=O: ΔE 1.61 eV
→ C=NCNC(=O)O: ΔE -1.48 eV
→ O=C1NCN1CO: ΔE -0.90 eV
→ CC(=O)NCN=O: ΔE 0.55 eV